Addition: 16 computed examples (electronic energies, gas phase; relative to the pair in contact; closed-shell steps only; ±0.6 kcal/mol)

barrier in kcal/mol
- C=[O+]C.CC(S)Cl → C[OH+]CCC(S)Cl: 56
- C=[NH2+].CC(Cl)CO → CC(Cl)COC[NH3+]: 22
- C#CCCCCl.C[O-] → CO/C=[C-]\CCCCl: 20
- CC(=O)CC(C)Cl.C[S-] → CSO[C-](C)CC(C)Cl: 68
- C[O-].ClCCc1ccc(Cl)cc1 → COC1(CCCl)C=C[C-](Cl)C=C1: 18
- C=CC(C)Cl.[NH4+] → CC(Cl)CC[NH3+]: 40
- CC#CC(C)Cl.[CH2-]C#N → C/C(=[C-]/C(C)Cl)CC#N: 10
- CC#CC(C)Cl.[O-]O → C/[C-]=C(\OO)C(C)Cl: 11
- ClCCc1ccncc1.[OH-] → OC1C=C(CCCl)C=C[N-]1: 18
- C=CCCCl.C=[O+]C → C=CC(CCl)C[OH+]C: 48
- C#CCCCl.[OH-] → [CH-]=C(O)CCCl: 12
- C=[O+]C.CCCl → C[OH+]CC(C)Cl: 56
- C=[O+]C.CC(S)Cl → COC[SH+]C(C)Cl: 2
- C=[NH2+].CC(Cl)CC(=O)O → CC(Cl)CC(=O)OC[NH3+]: 41
- C=[NH2+].[SiH3]CCCl → C[NH2+][SiH2]CCCl: 18
- CC(=O)[O-].CC(Cl)C=O → C=C([O-])O[C@H](O)[C@@H](C)Cl: 31